Easiest reactions found, calculated (electronic energies, gas phase; reactants and products apart; closed-shell steps only; ±3 kJ/mol)

Start: C=P.CC(=O)OC(=O)CC=O
- CPO/C(=C\C=O)OC(C)=O: ΔE = -88 kJ/mol, Ea = 101 kJ/mol
- CPO/C(=C/C=O)OC(C)=O: ΔE = -89 kJ/mol, Ea = 116 kJ/mol
- CC(=O)O/C(=C\C=O)OCP: ΔE = -2 kJ/mol, Ea = 149 kJ/mol

---

Start: CSCC(=O)OC(C)=O.P
- CSCC(=O)OC(C)(O)P: ΔE = -24 kJ/mol, Ea = 242 kJ/mol
- CSCC(OP)OC(C)=O: ΔE = -51 kJ/mol, Ea = 283 kJ/mol
- CSCC(=O)OC(C)OP: ΔE = -47 kJ/mol, Ea = 285 kJ/mol

---

Start: C=CCC(=O)OC(C)=O.P
- C=CCC(O)(P)OC(C)=O: ΔE = -32 kJ/mol, Ea = 181 kJ/mol
- CC(=O)OC(=O)CCCP: ΔE = -107 kJ/mol, Ea = 197 kJ/mol
- C=CCC(=O)OC(C)(O)P: ΔE = -31 kJ/mol, Ea = 233 kJ/mol
- C=CCC(OP)OC(C)=O: ΔE = -54 kJ/mol, Ea = 280 kJ/mol
- C=CCC=O.CC(=O)OP: ΔE = 1 kJ/mol, Ea = 281 kJ/mol
- CC(=O)OC(=O)CC(C)P: ΔE = -110 kJ/mol, Ea = 294 kJ/mol

---

Start: COc1ccc(CC(=O)OC(C)=O)cc1.P
- COc1ccc(CC(O)(P)OC(C)=O)cc1: ΔE = -30 kJ/mol, Ea = 205 kJ/mol
- COc1ccc(CC(OP)OC(C)=O)cc1: ΔE = -59 kJ/mol, Ea = 268 kJ/mol

---

Start: CC(=O)OC(=O)Cc1ccc(C#N)cc1.P
- CC(=O)OC(O)(P)Cc1ccc(C#N)cc1: ΔE = -39 kJ/mol, Ea = 175 kJ/mol
- CC=O.N#Cc1ccc(CC(=O)OP)cc1: ΔE = 1 kJ/mol, Ea = 278 kJ/mol
- CC(=O)OC(Cc1ccc(C#N)cc1)OP: ΔE = -63 kJ/mol, Ea = 282 kJ/mol

---

Start: CC(=O)OC(=O)Cc1cccs1.P
- CC(O)(P)OC(=O)Cc1cccs1: ΔE = -29 kJ/mol, Ea = 192 kJ/mol
- CC(=O)OP.O=CCc1cccs1: ΔE = 0 kJ/mol, Ea = 270 kJ/mol
- CC=O.O=C(Cc1cccs1)OP: ΔE = 4 kJ/mol, Ea = 272 kJ/mol